Loss of water, calculated (gas phase, electronic energies; closed-shell steps only)

(barrier; kcal/mol)
CCC1=C(C)CCC1(C)O | C=C1CCC(C)=C1CC.O | 61.3 ± 0.4
NOC/C(S)=C/CCO | C=C/C=C(\S)CON.O | 73.5 ± 0.6
CO[C@@](N)(O)[C@](C)(N)CBr | COC(=N)C(C)(N)CBr.O | 53.4 ± 0.7
C[C@@H]1CCC=C[C@H]1O | CC1=CC=CCC1.O | 71.2 ± 0.3
CC1(C(=O)CNO)CCOC1 | CC1(C(=O)C=N)CCOC1.O | 52.4 ± 0.8
OC[C@@H](NO)[C@@H](O)P | O.OCC(C=P)NO | 48.7 ± 0.6